Computed reactions and their energies (gas phase, electronic energies; reactants and products apart; closed-shell steps only; machine-learned potential)

C#CC(/C=C\N)=C/Cl
1. C#C/C(=C/C=N)CCl; energy change 0.12 ± 0.02 eV  ([1,5] hydrogen shift)

---

C=C[SiH](C=S)OCC
1. C=C[Si]1(OCC)CS1; energy change -1.11 ± 0.03 eV
2. C=C/[Si](=C\S)OCC; energy change 0.60 ± 0.03 eV  ([1,3] hydrogen shift)
3. C=C[Si@H]1OCC[C@H]1S; energy change -0.74 ± 0.02 eV
4. CCO[Si]1(C=S)CC1; energy change 0.40 ± 0.03 eV
5. C=C.C=C[SiH](O)C=S; energy change 0.58 ± 0.02 eV  (loss of ethylene)

---

CC1=C[SiH]1O.NSC12CP1C2
1. C=C(CP1C(C)=C[SiH]1O)SN; energy change -2.28 ± 0.03 eV
2. C[C@H]1[C@H](NSC23CP2C3)[Si@@H]1O; energy change -0.62 ± 0.03 eV  (addition)

---

O=C(F)C(=O)CCN=S.OC/N=C\[SiH3]
1. O=C(F)C(CCN=S)O[SiH2]/C=N\CO; energy change -2.06 ± 0.10 eV  (addition)

---

CCN(N)C=S.OCCC(=S)Br
1. CCN(C=S)NSC(Br)CCO; energy change -0.43 ± 0.04 eV  (addition)

---

C=C1COC(=O)C1
1. O=C1OC[C@H]2C[C@@H]12; energy change 0.21 ± 0.01 eV
2. C=C1C=C(O)OC1; energy change 0.74 ± 0.01 eV  ([1,3] hydrogen shift)
3. C=C1CC1.O=C=O; energy change 0.80 ± 0.01 eV  (loss of carbon dioxide)
4. C=C(C=C=O)CO; energy change 1.17 ± 0.01 eV
5. C=C(C=O)CC=O; energy change 0.74 ± 0.01 eV

---

B[C@H]1C[C@](C)(N)OC=C1C
1. CC(=[NH2+])C[BH2-]/C=C(\C)C=O; energy change 0.37 ± 0.03 eV
2. BC(CC(=C)N)/C(C)=C\O; energy change 0.66 ± 0.03 eV
3. B[C@@H](CC(=C)N)[C@@H](C)C=O; energy change 0.51 ± 0.03 eV

---

C/C=C(\O)C(C)(C)C=O
1. CC(C)=CO.CC=C=O; energy change 1.16 ± 0.02 eV
2. CCC(=O)C(C)(C)C=O; energy change -0.41 ± 0.02 eV  ([1,3] hydrogen shift)
3. C=C[C@]1(O)[C@H](O)C1(C)C; energy change 1.03 ± 0.02 eV
4. C=C(C)/C(O)=C/C.C=O; energy change 1.26 ± 0.02 eV  (loss of formaldehyde)
5. CC(C)C=O.CC=C=O; energy change 0.85 ± 0.02 eV